Loss of methylamine, calculated (gas phase, no zero-point energy; products apart; closed-shell steps only; ±0.6 kcal/mol)

(barrier, reaction energy; kcal/mol)
C=C(Cl)C(C)(C=O)CN>>C=C(Cl)C(=C)C=O.CN  64.4  +22.5
CC[C@@H](NC)[C@H](C)S>>C/C=C/C(C)S.CN  76.2  +17.1
CNC(C)(C)CCF>>CC(C)=CCF.CN  62.4  +18.5
CNC(N)/C(F)=C/OC>>CN.CO/C=C(\F)C=N  51.7  +13.2
CNO/C(OC)=C(/C)NO>>CN.COC(=O)/C(C)=[NH+]/[O-]  17.1  -53.4
CNC(=O)[SiH2]Cl>>CN.O=C=[SiH]Cl  71.2  +49.0